Lowest calculated barriers found (gas phase, electronic energies; products apart; closed-shell steps only; machine-learned potential, ±0.6 kcal/mol)

{"reactant": "C[C@@H]1SC2=C(S2)[C@H]1F", "reactions_kcal_mol": [{"product": "C[C@@H]1SC(=C=S)[C@H]1F", "reaction_energy": -29.5, "barrier": 12.5}, {"product": "C[C@@]12SC(=S)[C@@H]1[C@H]2F", "reaction_energy": -30.4, "barrier": 29.2}, {"product": "CC1=CC2=C(S1)S2.F", "reaction_energy": 5.2, "barrier": 49.3, "type": "loss of hydrogen fluoride"}, {"product": "CC(F)/C=C1/SC1=S", "reaction_energy": -28.4, "barrier": 53.9}]}
{"reactant": "O=C=C=CSCO", "reactions_kcal_mol": [{"product": "C=O.O=C=CC=S", "reaction_energy": 5.0, "barrier": 19.0, "type": "loss of formaldehyde"}, {"product": "C#CC=O.OC=S", "reaction_energy": 20.4, "barrier": 48.1}, {"product": "C=O.O=C=C=CS", "reaction_energy": 22.7, "barrier": 60.6, "type": "loss of formaldehyde"}, {"product": "OCOC#CC=S", "reaction_energy": 23.3, "barrier": 60.9, "type": "[1,5] shift of a group"}, {"product": "O=C=CC1OCS1", "reaction_energy": 1.3, "barrier": 63.0}]}
{"reactant": "C=C1[C@@H]2N1C[C@@]2(C)OC", "reactions_kcal_mol": [{"product": "C=C[C@@H]1N=C[C@@]1(C)OC", "reaction_energy": -22.6, "barrier": 63.9}, {"product": "C=C(CN1C=C1C)OC", "reaction_energy": 20.3, "barrier": 68.7}, {"product": "C#C[C@@H]1NC[C@@]1(C)OC", "reaction_energy": -7.3, "barrier": 81.7}]}
{"reactant": "CN[C@@H]1N(C)[C@]1(N)O", "reactions_kcal_mol": [{"product": "CNC(NC)C(N)=O", "reaction_energy": -33.5, "barrier": 41.6}, {"product": "CNC(NC)C(=N)O", "reaction_energy": -17.3, "barrier": 44.3}, {"product": "CNCN(C)C(=N)O", "reaction_energy": -23.3, "barrier": 46.5}, {"product": "CNC1C(=O)N1C.N", "reaction_energy": 13.8, "barrier": 47.2, "type": "loss of ammonia"}]}